Calculated start, saddle point and product (gas phase, no zero-point energy; ±0.6 kcal/mol)

CN1CCC1(N)CF → CNCCC(=N)CF

Reactant (Å):
C -0.0 1.6 1.2
N 0.7 0.5 0.5
C 0.9 -0.8 1.2
C 0.7 -1.5 -0.2
C 0.0 -0.2 -0.7
N 0.4 0.2 -2.0
C -1.5 -0.3 -0.6
F -2.1 0.9 -0.9
H -1.0 1.3 1.6
H -0.2 2.4 0.5
H 0.6 2.0 2.0
H 0.1 -1.0 1.9
H 1.8 -0.9 1.7
H 1.6 -1.7 -0.7
H 0.1 -2.4 -0.2
H -0.2 1.1 -2.2
H 1.4 0.5 -2.0
H -1.8 -0.6 0.4
H -1.8 -1.0 -1.3

Transition state (Å), 53.0 kcal/mol above it:
C 0.8 1.8 1.7
N 0.6 0.9 0.6
C 0.7 -0.4 1.1
C 0.4 -1.3 -0.2
C -0.4 -0.5 -1.1
N 0.2 0.3 -1.9
C -1.9 -0.8 -1.2
F -2.5 0.1 -2.0
H 0.1 1.7 2.5
H 0.8 2.9 1.3
H 1.8 1.7 2.1
H -0.1 -0.7 1.8
H 1.6 -0.6 1.6
H 1.4 -1.6 -0.7
H -0.0 -2.3 0.1
H -0.4 1.0 -2.4
H 0.9 0.8 -1.3
H -2.3 -0.9 -0.2
H -2.0 -1.8 -1.7

Product (Å), at -5.6 kcal/mol:
C 0.8 1.5 2.1
N 0.6 0.9 0.8
C 0.6 -0.5 0.8
C 0.6 -1.1 -0.6
C -0.4 -0.5 -1.5
N -0.0 -0.1 -2.7
C -1.8 -0.4 -1.0
F -2.7 0.1 -2.0
H -0.1 1.3 2.7
H 0.8 2.6 2.0
H 1.7 1.2 2.6
H -0.3 -0.8 1.3
H 1.4 -1.0 1.4
H 1.6 -1.0 -1.1
H 0.4 -2.2 -0.5
H -0.8 0.3 -3.2
H 1.4 1.2 0.1
H -1.9 0.2 -0.2
H -2.2 -1.4 -0.8

Bond lengths, start to saddle to product (Å; atoms in order): N2–C5 1.49, 2.42, 2.87; N6–H17 1.01, 1.05, 3.39; N2–H17 2.56, 1.92, 1.01


CC(C#CF)[SiH2]S → CC=C=CF.[SiH2]=S

Reactant (Å):
C -1.2 1.0 0.7
C -0.2 0.7 -0.4
C 1.2 0.8 0.1
C 2.3 0.8 0.6
F 3.5 0.8 1.1
Si -0.4 -1.0 -1.2
S -0.2 -2.6 0.3
H -1.1 2.0 1.1
H -1.2 0.2 1.5
H -2.2 0.9 0.2
H -0.3 1.4 -1.2
H 0.5 -1.2 -2.3
H -1.8 -1.2 -1.6
H 1.1 -2.2 0.6

Transition state (Å), 24.1 kcal/mol above it:
C -1.3 1.2 0.4
C -0.1 0.7 -0.4
C 1.1 0.7 0.3
C 2.0 -0.1 0.9
F 3.1 -0.0 1.6
Si -0.4 -1.2 -1.0
S 0.5 -2.6 0.2
H -1.1 2.3 0.7
H -1.4 0.6 1.3
H -2.2 1.2 -0.2
H 0.0 1.2 -1.4
H 0.1 -1.2 -2.4
H -1.9 -1.2 -1.0
H 1.5 -1.3 0.6

Product (Å), at 7.1 kcal/mol:
C -1.3 1.5 0.6
C -0.1 1.0 -0.3
C 0.9 0.3 0.2
C 1.9 -0.4 0.7
F 2.9 0.3 1.3
Si -0.4 -1.6 -1.2
S 0.0 -3.2 -0.1
H -1.3 2.5 0.6
H -1.2 1.1 1.6
H -2.2 1.1 0.1
H -0.1 1.3 -1.3
H 0.4 -1.1 -2.4
H -1.7 -1.0 -1.2
H 2.0 -1.5 0.8

Bond lengths, start to saddle to product (Å; atoms in order): C2–Si6 1.89, 2.07, 2.80; S7–H14 1.34, 1.74, 2.77; C4–H14 3.24, 1.26, 1.08


C1ONC2(CNCS2)O1 → C=O.O=C1CNCSN1 (loss of formaldehyde)

Reactant (Å):
C -0.9 2.0 1.3
O -0.4 0.9 2.1
N 0.6 0.3 1.3
C -0.1 0.4 -0.0
C -0.8 -1.0 -0.3
N -0.1 -1.7 -1.4
C 1.3 -1.2 -1.5
S 1.2 0.5 -1.3
O -1.0 1.4 0.0
H -1.9 2.2 1.7
H -0.2 2.8 1.4
H 1.4 1.0 1.2
H -1.8 -0.7 -0.6
H -0.8 -1.5 0.7
H -0.1 -2.7 -1.2
H 1.9 -1.6 -0.7
H 1.7 -1.5 -2.5

Transition state (Å), 38.5 kcal/mol above it:
C -0.9 1.9 1.6
O -0.4 1.0 2.3
N 0.9 0.4 0.8
C -0.2 0.4 -0.1
C -0.8 -0.9 -0.3
N -0.1 -1.6 -1.4
C 1.3 -1.3 -1.4
S 1.4 0.4 -1.2
O -1.0 1.4 0.0
H -2.0 2.1 1.8
H -0.3 2.9 1.5
H 1.2 1.4 1.0
H -1.8 -0.8 -0.6
H -0.8 -1.5 0.6
H -0.3 -2.6 -1.4
H 1.9 -1.8 -0.5
H 1.8 -1.6 -2.3

Product (Å), at -26.3 kcal/mol:
C -0.7 0.8 2.6
O 0.1 -0.1 2.4
N 0.7 1.3 -0.8
C -0.5 0.9 -0.5
C -0.9 -0.5 -0.8
N 0.1 -1.4 -1.4
C 1.4 -1.2 -0.9
S 2.0 0.4 -1.5
O -1.3 1.7 -0.0
H -1.8 0.6 2.5
H -0.4 1.8 2.8
H 1.0 2.2 -0.5
H -1.8 -0.5 -1.4
H -1.2 -0.9 0.2
H -0.2 -2.3 -1.4
H 1.4 -1.2 0.2
H 2.1 -1.9 -1.3

Bond lengths, start to saddle to product (Å; atoms in order): C1–O9 1.41, 1.62, 2.79; O2–N3 1.43, 2.04, 3.53; C4–S8 1.81, 1.97, 2.76; N3–S8 2.68, 2.09, 1.71